[1,3] shift of a group: 6 computed examples (gas phase, no zero-point energy; closed-shell steps only; machine-learned potential)

barrier, reaction energy in kcal/mol
- FC1CC2(CC2)N=C1P → F[C@H]1CC2=N[C@@]1(P)CC2: 79 ± 1, 62 ± 2
- CCO/C(Cl)=N/C → CCN(C)C(=O)Cl: 58 ± 1, -20 ± 1
- CB(S)O/C(C)=C\Cl → CB(S)C(Cl)C(C)=O: 44 ± 1, 15 ± 1
- CCCC(N)(CCl)SC → CCCC([S-])(CCl)[NH2+]C: 69 ± 1, 18 ± 1
- F/C(Cl)=N/C1CN1 → FC1(Cl)N=CCN1: 60 ± 2, -28 ± 1
- O=C=CC1(Br)OCCS1 → O=C1C=C(Br)OCCS1: 35 ± 1, -6 ± 1